Calculated reaction energies (gas phase, electronic energies; products apart; closed-shell steps only; from a machine-learned potential, ±0.6 kcal/mol)

Reactant: CC[C@@H]1[C@H](C)[C@]1(S)CO
Product: CCCC(C)C(=S)CO
Reaction energy: -11.4 kcal/mol

Reactant: CC[C@@H]1[C@H](C)[C@]1(S)CO
Product: CCC(CC)C(=S)CO
Reaction energy: -10.8 kcal/mol

Reactant: CC[C@@H]1[C@H](C)[C@]1(S)CO
Product: CC/C=C(\CO)C(C)S
Reaction energy: -4.4 kcal/mol

Reactant: CC[C@@H]1[C@H](C)[C@]1(S)CO
Product: C=C(S)[C@H](CC)[C@H](C)O
Reaction energy: -7.8 kcal/mol

Reactant: CC[C@@H]1[C@H](C)[C@]1(S)CO
Product: CC[C@H]1/C(=C/O)[C@H]1C.S
Reaction energy: +28.5 kcal/mol

Reactant: CC[C@@H]1[C@H](C)[C@]1(S)CO
Product: CCC1=C(CO)C1C.S
Reaction energy: +43.2 kcal/mol

* * *

Reactant: CC/C(CC(C)Cl)=C(\C)O
Product: CC[C@@H](C[C@@H](C)Cl)C(C)=O
Reaction energy: -10.6 kcal/mol

Reactant: CC/C(CC(C)Cl)=C(\C)O
Product: C=C(CC)C(C)=O.CCCl
Reaction energy: +12.5 kcal/mol

Reactant: CC/C(CC(C)Cl)=C(\C)O
Product: C.CCC(=C=O)CC(C)Cl
Reaction energy: +16.8 kcal/mol

* * *

Reactant: CO[C@@H](O)[C@](C)(C=N)CSO
Product: C/C(=C\N)CSO.COC=O
Reaction energy: +0.6 kcal/mol

Reactant: CO[C@@H](O)[C@](C)(C=N)CSO
Product: CC(C=N)(C=O)CSO.CO
Reaction energy: +15.9 kcal/mol

Reactant: CO[C@@H](O)[C@](C)(C=N)CSO
Product: CO[C@@H](O)[C@](C)(C=N)C=S.O
Reaction energy: +3.2 kcal/mol

* * *

Reactant: C=C1CSC1SS
Product: CC12CSC1S2=S
Reaction energy: +10.7 kcal/mol

Reactant: C=C1CSC1SS
Product: C=C1CSSC1S
Reaction energy: -11.9 kcal/mol

Reactant: C=C1CSC1SS
Product: C=C(C=S)CSS
Reaction energy: -2.1 kcal/mol

Reactant: C=C1CSC1SS
Product: C=C=C.S=CSS
Reaction energy: +34.3 kcal/mol

Reactant: C=C1CSC1SS
Product: C=C(C)C(=S)SS
Reaction energy: -8.8 kcal/mol